Loss of hydrogen fluoride, calculated reaction energy and barrier (gas phase, electronic energies; products apart, ions in contact; closed-shell steps only)

reaction energy, barrier in kcal/mol
- CNC(O)(F)C=C=O → CNC(=O)C=C=O.F: -7.9 ± 0.6, 22.0 ± 0.6
- CCCC(C)(C)C(F)=C=S → CC1(C)CCCC1=C=S.F: -13.5 ± 0.7, 88.2 ± 2.1
- [NH3+]CC(F)(F)F → F.[NH3+]C=C(F)F: 21.8 ± 0.4, 79.3 ± 0.4
- CCC1(F)O[SiH2]1 → CCC1=[SiH]O1.F: 33.4 ± 0.4, 57.9 ± 0.4
- CCCC(=O)C(C)F → C=CC(=O)CCC.F: 13.9 ± 0.6, 63.1 ± 0.6
- C=C(F)C1(O)CCCO1 → C#CC1(O)CCCO1.F: 29.2 ± 0.6, 74.4 ± 0.6